Isomers by computed energy, kJ/mol (electronic energies, gas phase; best shapes found; ±3 kJ/mol)

isomer,energy
CC(C)[C@@H]1OC=N[C@H]1C,0
CC(C)/C=C/CNC=O,15
CC(C)[C@@H]1OC(=N)[C@@H]1C,46
C/C=C(\OC=N)C(C)C,71
C=CC(OC=N)C(C)C,78